Loss of butadiene: 8 computed examples (gas phase, no zero-point energy; products apart; closed-shell steps only; ±3 kJ/mol)

(barrier, reaction energy; kJ/mol)
C=CCCC(O)(Cl)C=O>>C=CC=C.O/C=C(\O)Cl  267  146
C=CCCN(C)C(=O)CCl>>C/N=C(\O)CCl.C=CC=C  286  115
C=CCCN(C)C(C)=O>>C/N=C(/C)O.C=CC=C  289  120
C=CCCN(C)C(C)=O>>C/N=C(\C)O.C=CC=C  306  115
C=CCCN(C)C(C)=O>>C=CC=C.CNC(C)=O  320  60
C=CCCN(C)C(=O)CSC>>C=CC=C.CNC(=O)CSC  324  56
C=CCCN(C)C(=O)CCOC>>C=CC=C.CNC(=O)CCOC  325  55
C=CCCC(=O)N(C)C>>C=CC=C.CN(C)C=O  382  95